Computed activation energies (electronic energies, gas phase; relative to separate molecules; from a machine-learned potential, ±0.9 kcal/mol)

CC1(N=N)SC1=O.PC(=S)C1=CN1
* C/C([N+]#N)=C(/[S-])OC1N/C1=C(/P)S, barrier 10.2 kcal/mol
* CC(N=N)(PC(=S)C1=CN1)C(O)=S, barrier 31.5 kcal/mol
* N=N[C@]1(C[C@H]2N/C2=C(/P)S)SC1=O, barrier 56.2 kcal/mol

---

C=C1C(O)N1O.CN/C(C)=N/O
* CN[C@](C)(C[C@@H]1[C@H](O)N1O)N=O, barrier 35.9 kcal/mol
* C/N=C(/C)N(O)[C@]1(C)[C@H](O)N1O, barrier 42.1 kcal/mol
* C=C(NC)N(O)[C@]1(C)[C@H](O)N1O, barrier 51.6 kcal/mol